Computed reactions and their energies (electronic energies, gas phase; relative to separate molecules; products apart, ions in contact; closed-shell steps only; machine-learned potential)

reaction, reaction energy (kJ/mol)
C=P(C)(C)C.CC(=O)C1=CCC1>>CC(=O)C12CCC1P(C)(C)(C)C2  -51 ± 4
C=CN(C)C.CC1=CCC1>>CN(C)CCC1(C)C=CC1  -70 ± 3
C=CN(C)C.CC1=CCC1>>C[C@@H](N(C)C)[C@]1(C)C=CC1  -67 ± 3
Oc1cccnc1-c1ccccc1>>O=C1C=CC=N/C1=C1\C=CC=CC1  157 ± 4
Oc1cccnc1-c1ccccc1>>O=C1CC=CN=C1c1ccccc1  93 ± 4
O=CC1=CCC1.O=[N+]([O-])O>>O=C[C@@]12CC[C@@H]1ON(O)O2  -54 ± 3
O=CC1=CCC1.O=[N+]([O-])O>>O=[N+](O)OCCC=C=C[O-]  206 ± 9
CC1COCC(C(N)=O)=N1>>CC1COCC(C(=N)O)=N1  59 ± 3
CC1COCC(C(N)=O)=N1>>C=C(C)/N=C(\CO)C(N)=O  40 ± 3
CC1COCC(C(N)=O)=N1>>C.NC(=O)C1=COCC=N1  82 ± 3
CC1COCC(C(N)=O)=N1>>C=C(NC(C)C=O)C(N)=O  20 ± 3
C=C[C@@H](C)[C@H](Cl)C(C)(C)NN>>C=C/C(C)=C\C(C)(C)[NH2+]N.[Cl-]  11 ± 3
C=C[C@@H](C)[C@H](Cl)C(C)(C)NN>>C[C@@H]1[C@@H](C)C1(Cl)C(C)(C)NN  27 ± 3